Calculated reactions (gas phase, no zero-point energy; closed-shell steps only)

reaction, barrier (kcal/mol)
C=C[C@@H](O)C[C@H](C)S>>C=CC(O)/C=C/C.S,70.5 ± 0.6
C=C[C@@H](O)C[C@H](C)S>>C=C/C=C/C(C)S.O,71.2 ± 0.6
C=C[C@@H](O)C[C@H](C)S>>C=CC=O.CC(C)S,89.3 ± 0.6
C[C@@]12CSC[C@H]1CS2>>C=C1CSC1(C)CS,63.6 ± 2.1
C[C@@]12CSC[C@H]1CS2>>C[C@H]1C=[S+]C[C@H]1C[S-],72.0 ± 0.6